Addition, calculated barrier (gas phase, electronic energies; relative to separate molecules; closed-shell steps only; from a machine-learned potential, ±4 kJ/mol)

barrier in kJ/mol
CC/N=C(\O)Cl.N1=C(C2=NN2)N1 → CCNC(O)(Cl)N1N=C1C1=NN1: 74
CO/N=C(\S)Br.N#CC1N=C1F → CON(C(=N)C1N=C1F)C(=S)Br: 113
C=C/C=C(\N)Cl.CC(N)C#CO → C=C[C@H](C(=C=O)[C@H](C)N)[C@H](N)Cl: 116
C=C(Cl)CN.C=C(O)[C-]1C2O[S+]12 → NCC(Cl)CC/C([O-])=C1/C2O[S+]12: 118
C1NCSCN1.C=C/N=C1\CN1 → C/C=N/C1(N2CNCSC2)CN1: 145
C1=CCN=CC1.CN1NC1=O → CN1N=C1OC1CCC=NC1: 173
C1=CCN=CC1.CN1NC1=O → CN1N[C@]1(O)[C@H]1CC=CC=N1: 182
C=C(Cl)CN.C=C(O)[C-]1C2O[S+]12 → C=C(OC(C)(Cl)CN)[C-]1C2O[S+]12: 186
C=C(PC)SC.CCCC(=O)Cl → CC/C=C(/Cl)OCC(PC)SC: 210
C=C([SiH3])SN.OC1C=CC1 → C[C@]([SiH3])(SN)[C@@H]1C=C[C@@H]1O: 349